Computed reactions and their energies (gas phase, electronic energies; reactants and products apart; from a machine-learned potential, ±0.03 eV)

reactant: CNC(CBr)[SH:1].O/[CH:2]=[CH:3]/CS
product: CN[C@@H](CBr)[S:1][C@@H:2](O)[CH2:3]CS
bonds: broken S1–H4; formed S1–C2, H4–C3
reaction energy: -0.93 eV

reactant: CNC(S)[CH2:1][Br:2].SC/[CH:4]=C/[OH:3]
product: CN[C@H](S)[CH2:1][C@H:4](C=[O:3])CS.[BrH:2]
bonds: broken C1–Br2, O3–H5; formed C1–C4, Br2–H5
reaction energy: -0.42 eV